Loss of water, calculated barrier and reaction energy (gas phase, no zero-point energy; products apart; closed-shell steps only; from a machine-learned potential)

barrier, reaction energy in kcal/mol
CCC(C)(O)NC | C/C=C(/C)NC.O | 51.2 ± 0.5 | 14.9 ± 0.5
CC1=C[C@](C)(O)[C@H](F)C1 | CC1=CC(F)C(C)=C1.O | 62.4 ± 0.6 | 16.4 ± 0.6
C[C@](N)(O)[C@@H](O)Cl | CC(=N)C(O)Cl.O | 64.3 ± 0.5 | 13.9 ± 0.5
ON1[C@H](Cl)[C@@]1(Br)CF | FCC1(Br)N=C1Cl.O | 64.9 ± 0.6 | -15.8 ± 0.6
C[C@H](N)C#C[C@@H](N)O | CC(N)=C=C=CN.O | 68.4 ± 0.6 | 14.0 ± 0.6
C/C=C/C(=O)C(O)C[SiH3] | C/C=C/C(=O)/C=C/[SiH3].O | 70.4 ± 0.6 | 14.6 ± 0.6
C/C(C=O)=C/CO | C=C=C(C)C=O.O | 75.3 ± 0.3 | 18.9 ± 0.3
OCC(O)(O)C(O)(S)CS | O.OCC(O)(O)/C(S)=C\S | 75.4 ± 0.7 | 16.7 ± 0.7
CCO[C@]1(O)C[C@H]1O | CCOC1(O)C=C1.O | 76.9 ± 0.3 | 32.8 ± 0.3
O=C(O)CC1CCCO1 | O.O=C=CC1CCCO1 | 79.8 ± 0.4 | 38.0 ± 0.4